Computed reactions and their energies (electronic energies, gas phase; products apart; from a machine-learned potential, ±0.03 eV)

reactant: O=C(CCO)SCC1CC1
product: C=C(O)SCC1CC1.C=O
reaction energy: 1.80 eV

reactant: O=C(CCO)SCC1CC1
product: C=C1CC1.OCCC(O)=S
reaction energy: 1.77 eV

reactant: O=C(CCO)SCC1CC1
product: C=O.CC(=O)SCC1CC1
reaction energy: 0.87 eV